CC#CCC#N with 6 partners: lowest computed barriers found (electronic energies, gas phase; relative to the pair in contact; products in contact; ±0.6 kcal/mol)

| partner | products | barrier (kcal/mol) | reaction energy (kcal/mol) |
|---|---|---|---|
| cyanomethanide | CC#C[CH-]C#N.CC#N | 4 | -17 |
| nitronium | CC(=C=CC#N)[N+](=O)O | 17 | -25 |
| methanethiolate | CC#C[CH-]C#N.CS | 8 | 6 |
| acetaldehyde enolate | C=CO.CC#C[CH-]C#N | 4 | 0 |
| bromide | CC#CCBr.[C-]#N | 50 | 43 |
| chloride | CC#CC=C=N.[Cl-] | 31 | 16 |